Calculated reaction path (gas phase, electronic energies; ±0.7 kcal/mol)

CO/C=C(\C)N=C=C(F)CBr → COC1C(C)=N/C1=C(/F)CBr (ring closure (ring of 4))

Reactant (Å):
C -2.82 -1.52 -1.11
O -2.23 -1.09 0.11
C -0.92 -0.77 -0.00
C -0.12 -0.72 1.07
C -0.52 -1.06 2.46
N 1.25 -0.38 0.91
C 1.69 0.32 0.00
C 2.27 1.10 -0.89
F 2.66 0.57 -2.08
C 2.49 2.54 -0.73
Br 1.29 3.60 -1.87
H -3.87 -1.69 -0.91
H -2.35 -2.44 -1.46
H -2.71 -0.75 -1.88
H -0.55 -0.56 -1.00
H -0.47 -0.18 3.11
H 0.15 -1.81 2.87
H -1.54 -1.44 2.47
H 2.30 2.86 0.28
H 3.49 2.83 -1.04

Transition state (Å), 23.0 kcal/mol above it:
C -2.06 -1.60 -1.56
O -1.75 -1.00 -0.30
C -0.45 -1.05 0.02
C 0.00 -0.68 1.30
C -0.78 -0.66 2.57
N 1.28 -0.24 1.20
C 1.29 0.14 -0.05
C 1.59 1.09 -0.91
F 1.38 0.88 -2.24
C 2.11 2.43 -0.58
Br 0.74 3.81 -0.86
H -3.14 -1.56 -1.66
H -1.72 -2.63 -1.59
H -1.59 -1.03 -2.36
H 0.17 -1.72 -0.56
H -1.11 0.35 2.80
H -0.13 -1.00 3.38
H -1.65 -1.31 2.50
H 2.39 2.49 0.46
H 2.93 2.71 -1.23

Product (Å), at -11.8 kcal/mol:
C -2.03 -0.77 -1.60
O -1.76 -0.64 -0.21
C -0.42 -0.89 0.09
C -0.06 -0.61 1.54
C -0.56 -1.13 2.83
N 0.86 0.28 1.32
C 0.63 0.20 -0.09
C 1.20 0.91 -1.06
F 0.85 0.70 -2.34
C 2.22 1.95 -0.85
Br 1.52 3.72 -1.31
H -3.10 -0.65 -1.72
H -1.74 -1.77 -1.96
H -1.50 -0.01 -2.18
H -0.10 -1.87 -0.28
H -1.64 -0.98 2.89
H -0.07 -0.61 3.65
H -0.37 -2.20 2.91
H 2.51 1.99 0.19
H 3.08 1.81 -1.50

Changing bonds at start, saddle and product (Å; atoms numbered as listed): C3–C7 2.83, 2.10, 1.53


C/C(CN)=C1/CCNC1 → C=C(C)C1=CCNC1.N (loss of ammonia)

Reactant (Å):
C -1.72 -1.52 -0.54
C -0.35 -0.91 -0.45
C 0.67 -1.40 -1.44
N 0.70 -0.52 -2.62
C -0.04 0.04 0.44
C 1.30 0.74 0.55
C 0.96 1.96 1.39
N -0.06 1.44 2.30
C -0.97 0.66 1.46
H -1.69 -2.59 -0.29
H -2.43 -1.03 0.11
H -2.10 -1.46 -1.57
H 1.67 -1.38 -1.00
H 0.45 -2.44 -1.69
H 1.26 -0.94 -3.35
H -0.24 -0.43 -3.00
H 2.01 0.11 1.09
H 1.72 0.99 -0.43
H 0.58 2.76 0.74
H 1.81 2.35 1.95
H -0.55 2.18 2.79
H -1.72 1.28 0.94
H -1.50 -0.09 2.05

Transition state (Å), 56.9 kcal/mol above it:
C -1.77 -1.70 -0.28
C -0.37 -1.14 -0.22
C 0.61 -1.55 -1.20
N 0.79 -0.31 -2.24
C -0.02 0.02 0.48
C 1.16 0.75 0.42
C 1.12 1.91 1.38
N -0.09 1.64 2.17
C -0.97 0.76 1.39
H -1.79 -2.78 -0.12
H -2.39 -1.25 0.48
H -2.27 -1.52 -1.24
H 1.63 -1.66 -0.84
H 0.32 -2.40 -1.82
H 1.60 -0.33 -2.85
H -0.06 -0.19 -2.77
H 2.11 0.36 0.06
H 0.89 0.48 -1.54
H 1.06 2.88 0.86
H 1.99 1.95 2.04
H -0.56 2.50 2.42
H -1.72 1.30 0.80
H -1.51 0.08 2.06

Product (Å), at 8.4 kcal/mol:
C -2.01 -1.26 -0.33
C -0.54 -1.19 0.00
C 0.29 -2.20 -0.27
N 1.53 -0.21 -2.94
C -0.07 0.05 0.64
C 1.08 0.69 0.43
C 1.16 1.93 1.26
N 0.04 1.77 2.20
C -0.91 0.81 1.64
H -2.25 -2.20 -0.81
H -2.61 -1.17 0.57
H -2.30 -0.44 -0.99
H 1.34 -2.15 0.01
H -0.06 -3.09 -0.77
H 1.06 0.58 -3.35
H 1.64 -0.90 -3.67
H 1.83 0.40 -0.29
H 0.89 -0.61 -2.26
H 1.06 2.82 0.62
H 2.11 2.02 1.79
H -0.40 2.66 2.42
H -1.76 1.29 1.13
H -1.32 0.17 2.42

Bond lengths, start to saddle to product (Å; atoms in order): C3–N4 1.47, 1.63, 3.55; C6–H18 1.09, 2.00, 2.99; N4–H18 2.85, 1.05, 1.01


FC#C/C=C1/CCOC1=S → FC1=C=CC2=C(OCC2)S1 (ring closure (ring of 6))

Reactant (Å):
F 0.76 2.39 4.07
C 0.83 1.91 2.89
C 0.84 1.40 1.80
C 0.94 0.89 0.48
C 0.18 -0.07 -0.07
C 0.31 -0.57 -1.48
C -1.09 -1.11 -1.74
O -1.60 -1.47 -0.44
C -0.95 -0.80 0.54
S -1.41 -0.89 2.09
H 1.72 1.33 -0.13
H 0.61 0.20 -2.19
H 1.04 -1.38 -1.53
H -1.75 -0.35 -2.16
H -1.12 -2.00 -2.36

Transition state (Å), 8.8 kcal/mol above it:
F 0.15 1.42 3.92
C 0.42 1.23 2.67
C 1.15 1.52 1.69
C 1.17 1.03 0.36
C 0.29 0.10 -0.11
C 0.30 -0.49 -1.50
C -1.10 -1.09 -1.58
O -1.51 -1.29 -0.21
C -0.80 -0.51 0.61
S -1.25 -0.39 2.19
H 1.92 1.41 -0.32
H 0.48 0.25 -2.27
H 1.06 -1.27 -1.57
H -1.81 -0.40 -2.04
H -1.15 -2.05 -2.07

Product (Å), at -5.1 kcal/mol:
F 0.44 0.73 3.90
C 0.20 0.90 2.59
C 1.06 1.43 1.73
C 1.08 1.24 0.38
C 0.35 0.14 -0.14
C 0.37 -0.54 -1.49
C -1.04 -1.16 -1.53
O -1.53 -1.18 -0.16
C -0.75 -0.33 0.53
S -1.30 0.15 2.09
H 1.54 1.95 -0.30
H 0.53 0.15 -2.31
H 1.15 -1.31 -1.53
H -1.73 -0.53 -2.11
H -1.07 -2.18 -1.90

Bond lengths, start to saddle to product (Å; atoms in order): C2–S10 3.67, 2.37, 1.75